Easiest reactions found, calculated (gas phase, no zero-point energy; relative to the pair in contact; products in contact)

From O=C(F)Cc1ccco1.[OH-]

| product | barrier (kcal/mol) | reaction energy (kcal/mol) |
|---|---|---|
| O.O=C(F)Cc1cc[c-]o1 | 0.9 ± 0.7 | -3.9 ± 0.7 |

From O=C(F)COc1ccccc1.[OH-]

| product | barrier (kcal/mol) | reaction energy (kcal/mol) |
|---|---|---|
| O.O=C(F)COc1c[c-]ccc1 | 4.2 ± 0.8 | 2.5 ± 0.8 |
| O.O=C(F)COc1cc[c-]cc1 | 4.9 ± 0.8 | 3.4 ± 0.9 |

From C[S-].O=C(F)CC1CC1

| product | barrier (kcal/mol) | reaction energy (kcal/mol) |
|---|---|---|
| CS.[O-]/C(F)=C\C1CC1 | 9.5 ± 0.7 | 6.8 ± 0.7 |
| CCC(/C=C(\[O-])F)SC | 63.0 ± 2.1 | -21.0 ± 0.6 |
| CSCC[CH-]CC(=O)F | 66.1 ± 2.1 | 24.7 ± 0.7 |